Lowest calculated barriers found (gas phase, no zero-point energy; relative to the pair in contact; products in contact; machine-learned potential, ±3 kJ/mol)

reaction, reaction energy, barrier (kJ/mol)
C=CC(=O)CC(=C)C.[C-]#N >> C#N.C=C/C([O-])=C\C(=C)C  27  61
C=CC(=O)CC(=C)C.[C-]#N >> C=CC(=O)C[C-](C)CC#N  81  123
C=CC(=O)CC(=C)C.[C-]#N >> C=CC(=O)CC([CH2-])(C)C#N  115  130
C=CC(=O)CC(=C)C.[C-]#N >> C=C(C)CC(=O)C([CH2-])C#N  103  143
C=CC(=O)CSC.[C-]#N >> CSC/C([O-])=C\CC#N  -49  41
C=CC(=O)CSC.[C-]#N >> C=CC([O-])(C#N)CSC  12  49
C=CC(=O)CSC.[C-]#N >> C#N.C=C/C([O-])=C\SC  -14  56
C=CC(=O)CSC.[C-]#N >> [C-]#[N+]C/C=C(\[O-])CSC  25  84
C=CC(=O)CSC.[C-]#N >> CSCC(=O)C[CH-]C#N  -16  127
C=CC(=O)CCCO.[C-]#N >> C=CC([O-])(C#N)CCCO  15  57
C=CC(=O)CCCO.[C-]#N >> N#CC/C=C(/[O-])CCCO  -27  84
C=CC(=O)CCCO.[C-]#N >> C#N.C=C/C([O-])=C/CCO  17  88
C=CC(=O)CCCO.[C-]#N >> C=C[C-]=O.N#CCCCO  178  337